Calculated reactions, lowest barriers found (electronic energies, gas phase; reactants and products apart; closed-shell steps only; from a machine-learned potential)

product, barrier, reaction energy (kcal/mol)

Start: CC1(F)[SiH2]CSC1=O
C[C@@H]1C(=O)SC[Si@@H]1F	40.7 ± 0.6	-58.7 ± 0.6
C/C(F)=C1\O[SiH2]CS1	49.1 ± 0.6	-10.9 ± 0.6
C=C1[SiH2]CSC1=O.F	53.9 ± 0.6	6.3 ± 0.6
CC1=[SiH]CSC1=O.F	70.1 ± 0.6	18.6 ± 0.6
CC(F)(C=O)[SiH2]C=S	79.3 ± 0.6	29.6 ± 0.6

Start: C[C@@H]1C[C@H](C(N)N)OCO1
C[C@@H]1C[C@H](C=N)OCO1.N	55.0 ± 0.7	15.6 ± 0.7
CC(CC=C(N)N)OCO	80.4 ± 0.7	8.9 ± 0.7
COC(CC(C)=O)C(N)N	104.9 ± 2.1	7.4 ± 0.7
C[C@@H]1C[C@@H](N)[C@H](N)OCO1	118.1 ± 0.7	2.2 ± 0.7

Start: NCc1cccc(CCCO)c1
NCC1=CCC=C2CC[C@@H](O)[C@H]12	97.5 ± 2.2	11.7 ± 0.8

Start: C#CCc1cccc(SC)c1
CSC1=C[C@@]23C=C[C@H]1C=C2C3	64.7 ± 0.8	52.3 ± 0.8
C#C/C=C1/C=C(SC)C=CC1	93.7 ± 0.8	21.4 ± 0.8

Start: C=C(S)/C=N\S.C=C=C=COC
C=C(S)[C@@H]1CC#C[C@@H](OC)N1S	31.4 ± 0.9	1.6 ± 0.9

Start: C=C(O)C(C)(F)[SiH3]
C=C(O)C(C)[SiH2]F	31.6 ± 0.5	-54.3 ± 0.5
C=C(O)C(=C)[SiH3].F	47.5 ± 0.5	9.0 ± 0.5
C/C(F)=C(/O)C[SiH3]	48.4 ± 0.5	-5.5 ± 0.5
CC(=[OH+])C(C)(F)[SiH2-]	51.5 ± 0.5	28.0 ± 0.6
C=C=C(C)F.O[SiH3]	54.9 ± 0.5	6.8 ± 0.5
CC(=O)C(C)(F)[SiH3]	58.0 ± 0.5	-12.4 ± 0.5